Lowest calculated barriers found (gas phase, no zero-point energy; products apart; closed-shell steps only)

Start: C=C(C)ON(/C=C/N)CCl
1. CC(=O)CC(N)/C=N\CCl; ΔE = -2.04 ± 0.03 eV   barrier 0.61 ± 0.03 eV
2. CC(=O)CN(/C=C/N)CCl; ΔE = -1.93 ± 0.03 eV   barrier 0.71 ± 0.09 eV
3. C=C(C)ON(CCl)CC=N; ΔE = +0.02 ± 0.03 eV   barrier 2.73 ± 0.03 eV

Start: CCN1CN=C(CP)C(=S)C1
1. CCN1CN=C(CP)[C@H]2S[C@H]21; ΔE = -0.09 ± 0.03 eV   barrier 1.83 ± 0.03 eV
2. CCN1C=NC(CP)=C(S)C1; ΔE = -0.46 ± 0.03 eV   barrier 1.86 ± 0.03 eV
3. CCN1CN/C(=C\P)C(=S)C1; ΔE = +0.19 ± 0.03 eV   barrier 2.73 ± 0.03 eV
4. C=NC(CP)C(=S)C/N=C\C; ΔE = +0.88 ± 0.03 eV   barrier 2.92 ± 0.09 eV
5. CCN1CC(=S)C23C[PH2]2N3C1; ΔE = +1.92 ± 0.03 eV   barrier 3.23 ± 0.09 eV
6. CCN1CC([S-])=C=[N+](PC)C1; ΔE = +1.39 ± 0.03 eV   barrier 3.77 ± 0.04 eV

Start: S=C1CCOCC1
1. SC1=CCOCC1; ΔE = +0.17 ± 0.02 eV   barrier 2.51 ± 0.02 eV
2. C=COCCC=S; ΔE = +0.95 ± 0.02 eV   barrier 2.74 ± 0.02 eV
3. C=CC(=S)CCO; ΔE = +0.50 ± 0.02 eV   barrier 2.79 ± 0.02 eV
4. C1CC2(CO1)CS2; ΔE = +0.30 ± 0.02 eV   barrier 3.15 ± 0.09 eV
5. S[C@]12CCO[C@H]1C2; ΔE = +0.76 ± 0.02 eV   barrier 3.17 ± 0.02 eV
6. C1CC2(CC2)SO1; ΔE = +1.11 ± 0.02 eV   barrier 3.92 ± 0.02 eV
7. CC1OCCC1=S; ΔE = 0.00 ± 0.02 eV   barrier 4.59 ± 0.02 eV

Start: CO[C@H]1C[C@]1(N)ON
1. COC(N)CC(N)=O; ΔE = -3.50 ± 0.02 eV   barrier 1.52 ± 0.09 eV
2. COC(C)C(=N)ON; ΔE = -1.10 ± 0.02 eV   barrier 2.03 ± 0.02 eV
3. COC1CC1=N.NO; ΔE = +1.28 ± 0.02 eV   barrier 2.80 ± 0.02 eV
4. CO/C(C)=C(\N)ON; ΔE = -0.51 ± 0.02 eV   barrier 3.08 ± 0.03 eV
5. CO[C@H]1C[C@]1(N)NO; ΔE = -0.19 ± 0.02 eV   barrier 3.76 ± 0.02 eV

Start: CO[C@H]1C[C@@]1(N)Cl
1. COC1CC1=N.Cl; ΔE = +1.27 ± 0.02 eV   barrier 1.88 ± 0.02 eV
2. COC(Cl)C[C]N; ΔE = +0.83 ± 0.02 eV   barrier 2.52 ± 0.03 eV
3. COC(C)C(=N)Cl; ΔE = -0.77 ± 0.02 eV   barrier 2.71 ± 0.09 eV
4. CO/C(C)=C(/N)Cl; ΔE = -0.39 ± 0.02 eV   barrier 2.99 ± 0.02 eV
5. COCCC(=N)Cl; ΔE = -0.70 ± 0.02 eV   barrier 3.78 ± 0.02 eV

Start: CCCC#CB(C)O
1. C=C.C=C=CB(C)O; ΔE = +1.36 ± 0.03 eV   barrier 2.71 ± 0.03 eV
2. CB(O)C1=CCCC1; ΔE = -0.88 ± 0.02 eV   barrier 3.70 ± 0.02 eV
3. C#CCCCB(C)O; ΔE = +0.58 ± 0.02 eV   barrier 4.11 ± 0.03 eV
4. CB(O)/C=C1\CC1C; ΔE = +0.51 ± 0.02 eV   barrier 4.44 ± 0.02 eV